Substituent effects on [R]C1CC(=O)N1, calculated (gas phase, electronic energies; closed-shell steps only; lowest routes found; machine-learned potential)

R = allyl: C=CCC1CC(=O)N1 → C=CCC(C)N=C=O

barrier, kcal/mol
CS(=O)(=O)C1CC(=O)N1 → CC(N=C=O)S(C)(=O)=O: 71.6 ± 0.7
COC(=O)C1CC(=O)N1 → COC(=O)C(C)N=C=O: 95.7 ± 0.7
O=C1CC(CCl)N1 → CC(CCl)N=C=O: 96.1 ± 0.5
CSC1CC(=O)N1 → CSC(C)N=C=O: 96.5 ± 0.5
O=C1CC(CF)N1 → CC(CF)N=C=O: 96.6 ± 0.5
O=C1CC(C2CC2)N1 → CC(N=C=O)C1CC1: 97.0 ± 0.6
O=C1CC(Oc2ccccc2)N1 → CC(N=C=O)Oc1ccccc1: 97.1 ± 0.8
CC#CC1CC(=O)N1 → CC#CC(C)N=C=O: 97.4 ± 0.6
C#CC1CC(=O)N1 → C#CC(C)N=C=O: 97.9 ± 0.5
O=C1CCN1 → CCN=C=O: 97.9 ± 0.4
COC1CC(=O)N1 → COC(C)N=C=O: 98.1 ± 0.5
NCC1CC(=O)N1 → CC(CN)N=C=O: 98.2 ± 0.5
O=C1CC(Br)N1 → CC(Br)N=C=O: 98.4 ± 0.4
CCC1CC(=O)N1 → CCC(C)N=C=O: 98.8 ± 0.5
CC1CC(=O)N1 → CC(C)N=C=O: 98.8 ± 0.5
CC(C)C1CC(=O)N1 → CC(C)C(C)N=C=O: 98.9 ± 0.6
CC(C)(C)C1CC(=O)N1 → CC(N=C=O)C(C)(C)C: 99.0 ± 0.6
O=C1CC(C(=O)O)N1 → CC(N=C=O)C(=O)O: 99.0 ± 0.6
N#CC1CC(=O)N1 → CC(C#N)N=C=O: 99.2 ± 0.5
C#CCC1CC(=O)N1 → C#CCC(C)N=C=O: 99.3 ± 0.6
C=CCC1CC(=O)N1 → C=CCC(C)N=C=O: 99.4 ± 0.6
O=CC1CC(=O)N1 → CC(C=O)N=C=O: 99.7 ± 0.5
C=C(C)C1CC(=O)N1 → C=C(C)C(C)N=C=O: 99.7 ± 0.6
C=CC1CC(=O)N1 → C=CC(C)N=C=O: 99.8 ± 0.5
O=C1CC(c2ccco2)N1 → CC(N=C=O)c1ccco1: 99.9 ± 0.7
COCC1CC(=O)N1 → COCC(C)N=C=O: 100.1 ± 0.6
Cc1ccc(C2CC(=O)N2)cc1 → Cc1ccc(C(C)N=C=O)cc1: 100.1 ± 0.8
O=C1CC(c2ccccc2)N1 → CC(N=C=O)c1ccccc1: 100.2 ± 0.8
O=C1CC(c2ccc(F)cc2)N1 → CC(N=C=O)c1ccc(F)cc1: 100.2 ± 0.8
O=C1CC(c2ccc(C(F)(F)F)cc2)N1 → CC(N=C=O)c1ccc(C(F)(F)F)cc1: 100.2 ± 1.1
O=C1CC(c2ccc(Cl)cc2)N1 → CC(N=C=O)c1ccc(Cl)cc1: 100.2 ± 0.8
N#Cc1ccc(C2CC(=O)N2)cc1 → CC(N=C=O)c1ccc(C#N)cc1: 100.3 ± 0.9
O=C1CC(c2ccncc2)N1 → CC(N=C=O)c1ccncc1: 100.3 ± 0.8
O=C1CC(c2cccs2)N1 → CC(N=C=O)c1cccs1: 100.3 ± 0.7
COc1ccc(C2CC(=O)N2)cc1 → COc1ccc(C(C)N=C=O)cc1: 100.3 ± 0.9
O=C1CC(CO)N1 → CC(CO)N=C=O: 100.6 ± 0.5
O=C1CC(C(F)F)N1 → CC(N=C=O)C(F)F: 100.6 ± 0.6
CN(C)C1CC(=O)N1 → CC(N=C=O)N(C)C: 100.6 ± 0.6
N#CCC1CC(=O)N1 → CC(CC#N)N=C=O: 100.9 ± 0.6
O=C1C[C@H]([C@H]2CO2)N1 → C[C@@H](N=C=O)[C@H]1CO1: 100.9 ± 0.6
O=C1CC(S)N1 → CC(S)N=C=O: 101.3 ± 2.0
O=C1CC(C(F)(F)F)N1 → CC(N=C=O)C(F)(F)F: 101.7 ± 0.6
O=C1CC(O)N1 → CC(O)N=C=O: 102.3 ± 0.5
CC(=O)NC1CC(=O)N1 → CC(=O)NC(C)N=C=O: 103.2 ± 0.6
O=C1CC(OC(F)(F)F)N1 → CC(N=C=O)OC(F)(F)F: 103.7 ± 0.7
O=C1CC(F)N1 → CC(F)N=C=O: 104.3 ± 0.5